Computed reactant, transition state and product (electronic energies, gas phase; machine-learned potential, ±0.6 kcal/mol)

C=C=C(NO)C(=C)C → C=C/C(=[NH+]\[O-])C(=C)C ([1,4] hydrogen shift)

Start (Å)
C -0.0 -2.2 1.8
C -0.0 -1.3 0.8
C 0.0 -0.4 -0.2
N -0.1 -0.8 -1.6
O -0.5 -2.1 -1.7
C 0.4 1.0 0.0
C 1.0 1.4 1.1
C -0.1 2.0 -1.0
H -0.9 -2.4 2.3
H 0.9 -2.7 2.0
H -0.8 -0.2 -2.0
H -1.2 -2.3 -1.0
H 1.4 0.7 1.8
H 1.2 2.5 1.3
H -1.2 1.9 -1.1
H 0.1 3.0 -0.7
H 0.3 1.8 -2.0

Saddle point (Å), 22 kcal/mol above the start
C -0.4 -1.9 1.7
C -0.6 -1.4 0.5
C 0.1 -0.5 -0.3
N 0.1 -0.9 -1.6
O -0.4 -2.1 -1.8
C 0.4 0.9 -0.0
C 1.3 1.2 0.9
C -0.3 2.0 -0.8
H -1.1 -2.5 2.2
H 0.5 -1.7 2.3
H 0.0 -0.3 -2.4
H -1.0 -2.1 -0.7
H 1.8 0.4 1.5
H 1.5 2.2 1.2
H -1.4 1.9 -0.6
H -0.0 3.0 -0.4
H -0.2 1.9 -1.8

Product (Å), -23 kcal/mol from the start
C -0.5 -1.6 1.9
C -0.4 -1.7 0.5
C -0.2 -0.5 -0.4
N -0.6 -0.7 -1.6
O -1.2 -1.8 -2.1
C 0.4 0.7 -0.1
C 1.2 0.9 1.0
C 0.2 1.9 -1.0
H -0.6 -2.5 2.4
H -0.5 -0.6 2.4
H -0.5 0.0 -2.3
H -0.4 -2.6 0.0
H 1.5 0.1 1.7
H 1.7 1.9 1.2
H -0.9 2.1 -1.2
H 0.6 2.8 -0.6
H 0.6 1.7 -2.0

Changing bonds at start, saddle and product (Å; atoms numbered as listed): O5–H12 0.97, 1.19, 2.41; C2–H12 2.31, 1.46, 1.08